Loss of isocyanic acid, calculated (gas phase, electronic energies; products apart; closed-shell steps only; ±2 kJ/mol)

barrier, reaction energy in kJ/mol
- NC(=O)CCF → CCF.N=C=O: 363, 64
- NC(=O)Cc1ccc(Cl)cc1 → C=C1C=CC(Cl)=CC1.N=C=O: 312, 199
- COC(=O)CC(N)=O → COC(C)=O.N=C=O: 365, 66
- CS(=O)CC(N)=O → N=C=O.[CH2-][S+](C)O: 227, 196
- C#CCCC(N)=O → C#CCC.N=C=O: 362, 66
- NC(=O)Cc1ccc(N)cc1 → Cc1ccc(N)cc1.N=C=O: 362, 71
- CC#CCC(N)=O → C=C=CC.N=C=O: 254, 83
- NC(=O)Cc1ccc(Cl)cc1 → Cc1ccc(Cl)cc1.N=C=O: 360, 66
- NC(=O)Cc1ccco1 → Cc1ccco1.N=C=O: 363, 64
- NC(=O)CC(F)F → CC(F)F.N=C=O: 367, 58
- Cc1ccc(CC(N)=O)cc1 → Cc1ccc(C)cc1.N=C=O: 361, 69
- C=C(C)CC(N)=O → C=C(C)C.N=C=O: 233, 67
- COC(=O)CC(N)=O → C=C(O)OC.N=C=O: 222, 175
- CSCC(N)=O → CSC.N=C=O: 361, 72